[2+2] cycloaddition: 4 computed examples (gas phase, no zero-point energy; relative to separate molecules; from a machine-learned potential, ±4 kJ/mol)

barrier, reaction energy in kJ/mol
- C=c1osc(=S)c1=C.O=C=C=NO → C=C1OSC(=S)C12C/C(=N\O)C2=O: 5, -189
- C=c1osc(=S)c1=C.O=C=C=NO → C=C1OSC(=S)C12CC(=O)/C2=N/O: 33, -184
- C=c1osc(=S)c1=C.O=C=C=NO → C=C1OSC2(SC(=O)/C2=N\O)C1=C: 43, -191
- CC=C=NCF.OCC1N=C1F → C[C@H]1/C(=N/CF)N2[C@H](CO)[C@@]12F: 83, -165